[R]CN(C)[N+](=O)[O-] ([1,3] shift of a group): computed barriers for 23 substituents R (electronic energies, gas phase; closed-shell steps only; lowest routes found; ±3 kJ/mol)

R = 4-nitrophenyl: CN(Cc1ccc([N+](=O)[O-])cc1)[N+](=O)[O-] → CO/[N+]([O-])=N/Cc1ccc([N+](=O)[O-])cc1

R,barrier relative to R = H / kJ/mol,reaction energy / kJ/mol
methylsulfinyl,-8,+61
trimethylsilyl,-5,+45
2-oxopropyl,-1,+54
fluoromethyl,0,+58
H,0,+52
propargyl,+1,+57
silyl,+2,+51
4-chlorophenyl,+2,+56
hydroxymethyl,+2,+60
formyl,+2,+58
ethynyl,+2,+57
4-pyridyl,+2,+55
phenyl,+3,+58
2-furyl,+3,+60
4-nitrophenyl,+3,+54
isopropenyl,+4,+57
2-thienyl,+5,+59
4-methylphenyl,+6,+59
2-hydroxyethyl,+7,+57
fluoro,+8,+66
amino,+11,+68
carboxy,+12,+60
dihydroxyboryl,+12,+48
(R = H: 292 kJ/mol)